Computed reactions, easiest found (electronic energies, gas phase; reactants and products apart; closed-shell steps only)

C=COC.CC(=O)O/C=C/C#N

| product | barrier (kJ/mol) | reaction energy (kJ/mol) |
|---|---|---|
| C=C(O/C=C/C#N)OC(C)OC | 159 ± 4 | 31 ± 4 |
| CO[C@H](C[C@H](C#N)C=O)C(C)=O | 234 ± 9 | -70 ± 4 |
| COC(C)/C(=C\C#N)OC(C)=O | 259 ± 4 | -93 ± 4 |

C=COC.N#C/C=C\C(N)=O

| product | barrier (kJ/mol) | reaction energy (kJ/mol) |
|---|---|---|
| COC(C)N=C=C=CC(N)=O | 185 ± 3 | 49 ± 3 |
| CO[C@H]1COC(N)=C[C@H]1C#N | 271 ± 3 | -38 ± 3 |

C/C=C/C#N.C=COC

| product | barrier (kJ/mol) | reaction energy (kJ/mol) |
|---|---|---|
| C=CC(C#N)CCOC | 171 ± 3 | -72 ± 3 |
| CO[C@H]1CN=C=C[C@@H]1C | 199 ± 3 | 94 ± 3 |

C=COC.CC(=O)/C=C/C#N

| product | barrier (kJ/mol) | reaction energy (kJ/mol) |
|---|---|---|
| CO[C@H]1C[C@@H](C#N)C=C(C)O1 | 76 ± 3 | -127 ± 3 |
| CO[C@H]1C[C@@H](C(C)=O)C=C=N1 | 162 ± 3 | 57 ± 3 |
| CO[C@H]1CN=C=C[C@H]1C(C)=O | 194 ± 3 | 97 ± 3 |
| C=C(OC)C(C#N)/C=C(/C)O | 194 ± 3 | -68 ± 3 |
| COC(C)N=C=C=CC(C)=O | 195 ± 3 | 59 ± 3 |
| COCCN=C=C=CC(C)=O | 244 ± 3 | 90 ± 3 |

C=COC.N#C/C=C\S

| product | barrier (kJ/mol) | reaction energy (kJ/mol) |
|---|---|---|
| CO[C@H](C)[C@H](C#N)C=S | 84 ± 3 | -75 ± 3 |
| COC(C)S/C=C\C#N | 113 ± 3 | -94 ± 3 |
| COCCC(C#N)C=S | 137 ± 3 | -66 ± 3 |
| CO[C@H]1C[C@H](S)C=C=N1 | 155 ± 3 | 74 ± 3 |
| COC(C)N=C=C=CS | 196 ± 3 | 70 ± 3 |
| CO[C@H]1CN=C=C[C@@H]1S | 201 ± 9 | 99 ± 3 |
| CO[C@H]1CN=C=C[C@H]1S | 235 ± 3 | 110 ± 3 |

C=COC.N#C/C=C\Cl

| product | barrier (kJ/mol) | reaction energy (kJ/mol) |
|---|---|---|
| CO[C@H]1C[C@@H](Cl)C=C=N1 | 133 ± 3 | 47 ± 3 |
| COC(C)N=C=C=CCl | 185 ± 3 | 64 ± 3 |
| C[C@H](Cl)[C@H](C#N)CC=O | 278 ± 9 | -185 ± 3 |

C=COC.N#C/C=C\B(O)O

| product | barrier (kJ/mol) | reaction energy (kJ/mol) |
|---|---|---|
| C=C/C=C\C#N.COB(O)O | 234 ± 9 | -145 ± 3 |
| COCCN=C=C=CB(O)O | 263 ± 3 | 114 ± 3 |

C=COC.CC(=O)O/C=C\C#N

| product | barrier (kJ/mol) | reaction energy (kJ/mol) |
|---|---|---|
| CO[C@H]1C[C@@H](OC(C)=O)C=C=N1 | 131 ± 4 | 54 ± 4 |
| CO[C@H]1CN=C=C[C@H]1OC(C)=O | 215 ± 4 | 92 ± 4 |

C=COC.CC/C=C\C#N

| product | barrier (kJ/mol) | reaction energy (kJ/mol) |
|---|---|---|
| CC[C@H]1C=C=N[C@@H](OC)C1 | 140 ± 3 | 63 ± 3 |
| CC[C@H]1C=C=NC[C@@H]1OC | 192 ± 3 | 94 ± 3 |
| CC[C@H]1C=C=NC[C@H]1OC | 217 ± 9 | 97 ± 3 |

C=CC/C=C\C#N.C=COC

| product | barrier (kJ/mol) | reaction energy (kJ/mol) |
|---|---|---|
| C=CC[C@H](C)[C@@H](C#N)CC=O | 301 ± 9 | -167 ± 3 |

C=COC.CS(=O)(=O)/C=C/C#N

| product | barrier (kJ/mol) | reaction energy (kJ/mol) |
|---|---|---|
| CO[C@H]1CN=C=C[C@@H]1S(C)(=O)=O | 188 ± 4 | 62 ± 4 |
| COCCN=C=C=CS(C)(=O)=O | 240 ± 4 | 82 ± 4 |

C=COC.N#C/C=C/c1ccc(C(F)(F)F)cc1

| product | barrier (kJ/mol) | reaction energy (kJ/mol) |
|---|---|---|
| CO[C@H]1C[C@H](c2ccc(C(F)(F)F)cc2)C=C=N1 | 144 ± 5 | 71 ± 5 |